Computed reactions, easiest found (electronic energies, gas phase; products apart; ±9 kJ/mol)

CC(N=S)C(=S)CP(C)C
1. CC1/C(=C\P(C)C)SN1S; ΔE = -5 kJ/mol   barrier 127 kJ/mol
2. C/C=N\S.CP(C)C=C=S; ΔE = 27 kJ/mol   barrier 150 kJ/mol
3. C/C([NH+]=S)=C(\[S-])CP(C)C; ΔE = -100 kJ/mol   barrier 182 kJ/mol  ([1,2] hydrogen shift)
4. C/C(=N/S)C(=S)CP(C)C; ΔE = -84 kJ/mol   barrier 200 kJ/mol  ([1,3] hydrogen shift)